Calculated barriers (gas phase, no zero-point energy; relative to separate molecules; closed-shell steps only)

Reactant: C[C@H]1CC/C(=C/O)[C@]1(C)N
Product: CC1=C(C=O)CCC1C.N
Barrier: 31.6 ± 0.7 kcal/mol

Reactant: C[C@H]1CC/C(=C/O)[C@]1(C)N
Product: C.CC1CCC(C=O)=C1N
Barrier: 64.6 ± 0.7 kcal/mol

Reactant: C#C[C@]1(C)C[C@H](O)O1
Product: C#CC(C)(O)CC=O
Barrier: 42.4 ± 0.3 kcal/mol

Reactant: C#C[C@]1(C)C[C@H](O)O1
Product: C#CC(=C)C.O=CO
Barrier: 49.6 ± 0.3 kcal/mol

Reactant: C#C[C@]1(C)C[C@H](O)O1
Product: C#CC(C)=O.C=CO
Barrier: 56.7 ± 0.3 kcal/mol

Reactant: C#C[C@]1(C)C[C@H](O)O1
Product: CC(=C=CO)CC=O
Barrier: 65.8 ± 0.4 kcal/mol

Reactant: C#C[C@]1(C)C[C@H](O)O1
Product: C#CC1(C)C=CO1.O
Barrier: 73.4 ± 0.3 kcal/mol

Reactant: C#C[C@]1(C)C[C@H](O)O1
Product: C=C1O[C@H]2C[C@]1(C)O2
Barrier: 75.4 ± 0.3 kcal/mol

Reactant: C=C(N)CO/C=C/C
Product: C=C(N)CC(C)C=O
Barrier: 36.0 ± 0.6 kcal/mol

Reactant: C=C(N)CO/C=C/C
Product: CCC1CC(=N)CO1
Barrier: 49.8 ± 2.1 kcal/mol

Reactant: C=C(N)CO/C=C/C
Product: C=C(C)N.CC=C=O
Barrier: 54.5 ± 0.6 kcal/mol

Reactant: C=C(N)CO/C=C/C
Product: C=C1COC(CC)N1
Barrier: 65.2 ± 0.6 kcal/mol

Reactant: C=C(N)CO/C=C/C
Product: C/C=C/OCC(C)=N
Barrier: 66.5 ± 0.6 kcal/mol

Reactant: Nc1ccc(C2C=COC2)cc1
Product: C/C(=C\C=O)c1ccc(N)cc1
Barrier: 64.8 ± 0.8 kcal/mol

Reactant: Nc1ccc(C2C=COC2)cc1
Product: N=C1C=CC(C2C=COC2)=CC1
Barrier: 80.6 ± 0.8 kcal/mol

Reactant: Nc1ccc(C2C=COC2)cc1
Product: Nc1ccc([C-]2C=C[OH+]C2)cc1
Barrier: 83.0 ± 0.8 kcal/mol

Reactant: C=C(Br)/C(C)=C(\C)CCl
Product: C=C(CCl)/C(C)=C(\C)Br
Barrier: 37.5 ± 0.6 kcal/mol

Reactant: C=C(Br)/C(C)=C(\C)CCl
Product: CC1=C(Br)CC1(C)CCl
Barrier: 42.1 ± 0.6 kcal/mol

Reactant: C=C(Br)/C(C)=C(\C)CCl
Product: C=C(C)C(=C)C(=C)Br.Cl
Barrier: 46.8 ± 0.6 kcal/mol

Reactant: C=C(Br)/C(C)=C(\C)CCl
Product: C=C(C)C(C)(Cl)C(=C)Br
Barrier: 52.2 ± 2.1 kcal/mol

Reactant: C=C(Br)/C(C)=C(\C)CCl
Product: Br.C#C/C(C)=C(\C)CCl
Barrier: 57.5 ± 0.6 kcal/mol

Reactant: [BH3-]C(C)(C#[O+])c1ccncc1
Product: BC(=O)C(C)c1ccncc1
Barrier: 20.4 ± 0.8 kcal/mol

Reactant: [BH3-]C(C)(C#[O+])c1ccncc1
Product: CC([BH2-]c1cc[nH+]cc1)=C=O
Barrier: 65.9 ± 0.8 kcal/mol

Reactant: [BH3-]C(C)(C#[O+])c1ccncc1
Product: C/C(C1=CC=[N+]=CC1)=C1/[BH2-]O1
Barrier: 72.2 ± 2.1 kcal/mol

Reactant: [BH3-]C(C)(C#[O+])c1ccncc1
Product: B.C/C(C=O)=C1/C2=CN=CC21
Barrier: 92.6 ± 0.8 kcal/mol

Reactant: O=C/C(S)=N/O.OC1(F)ONO1
Product: O/N=C(\S)C(O)OC1(F)ONO1
Barrier: 41.0 ± 0.8 kcal/mol

Reactant: C[C@H]1CN[C@H]([C@H](N)O)C1
Product: C[C@H]1CN[C@H](C=O)C1.N
Barrier: 49.2 ± 0.6 kcal/mol

Reactant: C[C@H]1CN[C@H]([C@H](N)O)C1
Product: C[C@H]1CN[C@H](C=N)C1.O
Barrier: 62.6 ± 0.6 kcal/mol

Reactant: C[C@H]1CN[C@H]([C@H](N)O)C1
Product: C[C@@H]1[CH-][C@@H]([C@H](N)O)[NH2+]C1
Barrier: 78.7 ± 0.6 kcal/mol

Reactant: C[C@H]1CN[C@H]([C@H](N)O)C1
Product: C[C@H]1C[NH2+][C@H]([C-](N)O)C1
Barrier: 82.0 ± 0.6 kcal/mol